Addition, calculated (gas phase, electronic energies; relative to the pair in contact; closed-shell steps only)

barrier, reaction energy in kcal/mol
CC#[O+].CC(C)(C)CC(=O)Cl | C=C(O)/[O+]=C(\Cl)CC(C)(C)C | 87.4 ± 0.8 | 20.0 ± 0.8
Cc1ccc(CC(=O)Cl)cc1.[CH2-]C#N | CC1=CC(CC#N)C(CC(=O)Cl)=C[CH-]1 | 17.5 ± 1.0 | 6.1 ± 1.0
C#CCC(=O)Cl.[Br-] | O=C(Cl)C/[C-]=C/Br | 35.8 ± 0.5 | 35.2 ± 0.5
O=C(Cl)Cc1ccncc1.[C-]#N | N#CO[C-](Cl)Cc1ccncc1 | 56.2 ± 0.9 | 38.1 ± 0.8
O=C(Cl)Cc1ccncc1.[C-]#N | N#CC1(CC(=O)Cl)C=C[N-]C=C1 | 26.0 ± 0.8 | 15.5 ± 0.8
O=C(Cl)CCc1ccccc1.[CH2-]C#N | N#CCC1C=C[CH-]C(CCC(=O)Cl)=C1 | 24.2 ± 1.0 | 10.7 ± 1.0
CC#[O+].O=C(Cl)Cc1ccc(C(F)(F)F)cc1 | CC(=O)O/C(Cl)=C\C1C=C[C+](C(F)(F)F)C=C1 | 53.3 ± 1.2 | 32.1 ± 1.2